Calculated reactions, lowest barriers found (gas phase, no zero-point energy; reactants and products apart; from a machine-learned potential)

reactant: C/C(Cl)=C(/CCN)SC[SiH3]
product: CS/C(CCN[SiH3])=C(\C)Cl
barrier: 47 ± 1 kcal/mol
reaction energy: -12 ± 1 kcal/mol

reactant: C/C(Cl)=C(/CCN)SC[SiH3]
product: C=C/C(SC[SiH3])=C(/C)Cl.N
barrier: 61 ± 1 kcal/mol
reaction energy: 12 ± 1 kcal/mol

reactant: C/C(Cl)=C(/CCN)SC[SiH3]
product: C=C(Cl)C(=S)CCN.C[SiH3]
barrier: 65 ± 2 kcal/mol
reaction energy: 20 ± 1 kcal/mol

reactant: C/C(Cl)=C(/CCN)SC[SiH3]
product: CC(Cl)(C[SiH3])C(=S)CCN
barrier: 77 ± 2 kcal/mol
reaction energy: -1 ± 1 kcal/mol

reactant: C/C(Cl)=C(/CCN)SC[SiH3]
product: CC/C(SC[SiH2]N)=C(/C)Cl
barrier: 85 ± 1 kcal/mol
reaction energy: -29 ± 1 kcal/mol

reactant: C/C(Cl)=C(/CCN)SC[SiH3]
product: CC(Cl)=C=CCN.[SiH3]CS
barrier: 89 ± 1 kcal/mol
reaction energy: 38 ± 1 kcal/mol

---

reactant: C/C=C/C1=NCC1SC
product: C=NC(/C=C/C)=C/SC
barrier: 32 ± 1 kcal/mol
reaction energy: 0 ± 1 kcal/mol

reactant: C/C=C/C1=NCC1SC
product: C/C=C/C1=CCN1.C=S
barrier: 46 ± 1 kcal/mol
reaction energy: 38 ± 1 kcal/mol

reactant: C/C=C/C1=NCC1SC
product: CC/C=C1\N=CC1SC
barrier: 85 ± 1 kcal/mol
reaction energy: 7 ± 1 kcal/mol

---

reactant: COC(O)(F)N(C)CN
product: COC(=O)N(C)CN.F
barrier: 15 ± 1 kcal/mol
reaction energy: -8 ± 1 kcal/mol

reactant: COC(O)(F)N(C)CN
product: CN(CN)C(=O)F.CO
barrier: 40 ± 1 kcal/mol
reaction energy: 1 ± 1 kcal/mol

reactant: COC(O)(F)N(C)CN
product: C[N+](C)(CN)C([O-])(O)F
barrier: 67 ± 1 kcal/mol
reaction energy: 1 ± 1 kcal/mol

---

reactant: CCO/C(=C/F)CO
product: C=C.O=C(CO)CF
barrier: 46 ± 1 kcal/mol
reaction energy: 4 ± 1 kcal/mol

---

reactant: CC12C=C(CC1)NOC2
product: C=O.CC1=CC(=N)CC1
barrier: 7 ± 2 kcal/mol
reaction energy: -93 ± 2 kcal/mol

reactant: CC12C=C(CC1)NOC2
product: CC1=CC2(CC2)NOC1
barrier: 21 ± 2 kcal/mol
reaction energy: -56 ± 2 kcal/mol

---

reactant: CC1(Br)[SiH2]C1=O
product: CC(=[SiH2])C(=O)Br
barrier: 17 ± 1 kcal/mol
reaction energy: -19 ± 1 kcal/mol

---

reactant: CP1OCO[C@@](O)(CO)[C@H]1Cl
product: CP(OCO)C(Cl)C(=O)CO
barrier: 44 ± 1 kcal/mol
reaction energy: 2 ± 1 kcal/mol

reactant: CP1OCO[C@@](O)(CO)[C@H]1Cl
product: CP(CCl)OCOC(=O)CO
barrier: 80 ± 1 kcal/mol
reaction energy: -7 ± 1 kcal/mol

---

reactant: O=C=NS/N=C\S
product: N=C=O.S=CN=S
barrier: 26 ± 1 kcal/mol
reaction energy: 27 ± 2 kcal/mol

---

reactant: C#CN(C)C(C)(C)Cl
product: C#CN(C)C(=C)C.Cl
barrier: 27 ± 1 kcal/mol
reaction energy: 18 ± 1 kcal/mol

reactant: C#CN(C)C(C)(C)Cl
product: C=C(C)Cl.C=C=NC
barrier: 55 ± 1 kcal/mol
reaction energy: 9 ± 1 kcal/mol

reactant: C#CN(C)C(C)(C)Cl
product: CN1[C]CCC1(C)Cl
barrier: 58 ± 1 kcal/mol
reaction energy: -7 ± 1 kcal/mol

reactant: C#CN(C)C(C)(C)Cl
product: C#CNC.C=C(C)Cl
barrier: 76 ± 1 kcal/mol
reaction energy: 25 ± 1 kcal/mol

reactant: C#CN(C)C(C)(C)Cl
product: C=C1CC(C)(Cl)N1C
barrier: 82 ± 2 kcal/mol
reaction energy: -20 ± 1 kcal/mol

---

reactant: C=CPC(=O)Cl.CP/C=C(/C)O
product: C=C/P=C(\Cl)OC(C)(O)CPC
barrier: 23 ± 1 kcal/mol
reaction energy: 2 ± 1 kcal/mol

reactant: C=CPC(=O)Cl.CP/C=C(/C)O
product: C/P=C/[C@@](C)(O)[C@@H](C)PC(=O)Cl
barrier: 25 ± 1 kcal/mol
reaction energy: -20 ± 1 kcal/mol

reactant: C=CPC(=O)Cl.CP/C=C(/C)O
product: CP[C@@H](C(C)=O)[C@H](C)PC(=O)Cl
barrier: 29 ± 1 kcal/mol
reaction energy: -31 ± 1 kcal/mol

reactant: C=CPC(=O)Cl.CP/C=C(/C)O
product: CP[C@@H](C(C)=O)[C@@H](C)PC(=O)Cl
barrier: 31 ± 1 kcal/mol
reaction energy: -34 ± 1 kcal/mol

reactant: C=CPC(=O)Cl.CP/C=C(/C)O
product: C=CP[C@@](O)(Cl)[C@](C)(O)/C=P/C
barrier: 38 ± 1 kcal/mol
reaction energy: 2 ± 1 kcal/mol

---

reactant: CCCS/C(C)=C(\C)Cl
product: C=CC.CC(=S)C(C)Cl
barrier: 48 ± 1 kcal/mol
reaction energy: 22 ± 1 kcal/mol

reactant: CCCS/C(C)=C(\C)Cl
product: C=C(Cl)C(C)=S.CCC
barrier: 69 ± 2 kcal/mol
reaction energy: 23 ± 1 kcal/mol

---

reactant: C=C(O)CC(C)=C(C)C
product: C=C(C)[C@@]1(C)C[C@]1(C)O
barrier: 48 ± 1 kcal/mol
reaction energy: 10 ± 1 kcal/mol

reactant: C=C(O)CC(C)=C(C)C
product: CC(=O)CC(C)=C(C)C
barrier: 58 ± 1 kcal/mol
reaction energy: -11 ± 1 kcal/mol

reactant: C=C(O)CC(C)=C(C)C
product: C#CCC(C)=C(C)C.O
barrier: 84 ± 1 kcal/mol
reaction energy: 31 ± 1 kcal/mol

reactant: C=C(O)CC(C)=C(C)C
product: C=C=CC(C)=C(C)C.O
barrier: 86 ± 1 kcal/mol
reaction energy: 26 ± 1 kcal/mol

reactant: C=C(O)CC(C)=C(C)C
product: C=C=O.CC(C)=C(C)C
barrier: 88 ± 1 kcal/mol
reaction energy: 17 ± 1 kcal/mol